Loss of methane, calculated barrier and reaction energy (gas phase, electronic energies; products apart, ions in contact; closed-shell steps only; machine-learned potential)

(barrier, reaction energy; kcal/mol)
CN/C(=C(/O)F)C(C)O → C.CN/C(=C\O)C(=O)F: 59 ± 1, -12 ± 1
CCC(C)/C=C(/C)S → C.CC/C=C\C(C)=S: 67 ± 1, +18 ± 1
BC(C)=C=C(C)C(C)(N)N → BC(C)=C=C(C)C(=N)N.C: 84 ± 2, +5 ± 1
COC[N+]#CCC(C)(C)C → C.CC(C)(C)CC#[N+]C=O: 88 ± 1, +10 ± 1
CC(O)CC(N)=O → C.NC(=O)CC=O: 90 ± 1, +15 ± 1
CC(O)(CN)SCN → C.NCSC(=O)CN: 91 ± 1, +2 ± 1
C[C@H](N)C[C@@](C)(O)Cl → C.CC(N)CC(=O)Cl: 96 ± 1, +10 ± 1
C[C@](O)(Br)[C@H](F)C(=N)CN → C.N=C(CN)C(F)C(=O)Br: 99 ± 1, +13 ± 1
CCC[C@H]1NCC[C@H](O)S1 → C.O[C@H]1CCN2CC[C@@H]2S1: 109 ± 2, +28 ± 1
COB1CN(C)C(C)=CC1C → C.COB1CN(C)C#CC1C: 127 ± 1, +76 ± 1